Calculated reactions (gas phase, no zero-point energy; closed-shell steps only)

{"reactant": "CN(C)/C(Br)=C/[SiH3]", "reactions_kcal_mol": [{"product": "C[N+](C)=C(Br)C[SiH2-]", "barrier": 68, "error": 2, "type": "[1,2] hydrogen shift"}, {"product": "C/N=C(\\Br)C(C)[SiH3]", "barrier": 81, "error": 1, "type": "[1,3] shift of a group"}]}